Easiest reactions found, calculated (gas phase, no zero-point energy; reactants and products apart; closed-shell steps only; machine-learned potential)

product, barrier, reaction energy (kJ/mol)

Reactions of CC#CC(=O)CC(=O)SC
C=C(OC(C)=C=C=O)SC	191 ± 3	95 ± 3  ([3,3] sigmatropic shift)
CC#CC(=O)/C=C(\O)SC	252 ± 3	10 ± 3  ([1,3] hydrogen shift)
CC#C/C(O)=C/C(=O)SC	259 ± 3	18 ± 3  ([1,3] hydrogen shift)
C=C=C=C(O)CC(=O)SC	260 ± 3	68 ± 3  ([1,5] hydrogen shift)
C#CC.CSC(=O)C=C=O	313 ± 3	94 ± 3
CSc1cc(=O)cc(C)o1	343 ± 3	-107 ± 3


Reactions of CCC1=NCCC1OC
C=O.CCC1=CCCN1	238 ± 3	73 ± 3  (loss of formaldehyde)
CCC1=CCC=N1.CO	307 ± 3	58 ± 3  (loss of methanol)
C/C=C1/NCCC1OC	308 ± 3	32 ± 3  ([1,3] hydrogen shift)
CCC1=[NH+][CH-]CC1OC	324 ± 3	163 ± 3  ([1,2] hydrogen shift)
CC=C=NCCCOC	434 ± 3	124 ± 3
C=CC(OC)C(=N)CC	434 ± 3	68 ± 3


Reactions of CCCC(C)C(=N)S
CCCC(C)C(N)=S	117 ± 2	-44 ± 2  ([1,3] hydrogen shift)
CCCC(C)C#N.S	224 ± 2	21 ± 2  (loss of hydrogen sulfide)
C[C@H]1CCC[C@]1(N)S	306 ± 9	-26 ± 2


Reactions of CCCCC(O)S
CCCCC=S.O	175 ± 2	53 ± 2  (loss of water)
CCCCC=O.S	199 ± 2	47 ± 2  (loss of hydrogen sulfide)
CCC/C=C\O.S	256 ± 2	81 ± 2  (loss of hydrogen sulfide)
CCC/C=C/O.S	259 ± 2	82 ± 2  (loss of hydrogen sulfide)
CCC/C=C\S.O	299 ± 2	54 ± 2  (loss of water)
CCC/C=C/S.O	300 ± 2	56 ± 2  (loss of water)
CCCCC(O)=S.[H][H]	311 ± 2	73 ± 2  (loss of hydrogen)


Reactions of C/C=C/OC#CN1OS1.FC1=COCS1
C/C=C/[O+]1[C-]=C(N2OS2)[C@H]2OCS[C@]21F	104 ± 4	-11 ± 5  ([3+2] cycloaddition)
C=C[C@H](OC#CN1OS1)[C@@]1(F)COCS1	158 ± 4	-130 ± 4  (addition)


Reactions of CC1(C)N=NS1.OC1=CBCC1
CC(C)=[S+][BH-]1C=C(O)CC1.N#N	61 ± 9	-239 ± 4